Loss of acetylene, calculated (electronic energies, gas phase; products apart; closed-shell steps only)

(reaction energy, barrier; kcal/mol)
C#C[C@@](C)(N)[C@@H](C)C(C)C>>C#C.CC(=N)C(C)C(C)C  14.8 ± 0.7  63.8 ± 0.7
C=CC/C(C)=C/NC>>C#C.C=C(C)CNC  42.1 ± 0.6  74.5 ± 0.6
C#CC(N)Br>>C#C.N=CBr  21.1 ± 0.3  81.2 ± 0.4
C#C[C@@H](CNC)[C@H](C)CC>>C#C.CCC(C)/C=C\NC  22.5 ± 0.7  106.0 ± 0.7